Computed reactions and their energies (electronic energies, gas phase; products apart; from a machine-learned potential, ±0.6 kcal/mol)

Start: C=C(C)C=C=C(C)Cl
  CC1=C/C(=C(/C)Cl)C1   ΔE = -6.1 kcal/mol  (ring closure (ring of 4))
  CC#C/C=C(/C)CCl   ΔE = -1.9 kcal/mol  ([1,5] shift of a group)
  C=C=C=CC(=C)C.Cl   ΔE = 25.3 kcal/mol  (loss of hydrogen chloride)
  C=C(C)/C=C\C(=C)Cl   ΔE = -7.1 kcal/mol  ([1,3] hydrogen shift)
  CC/C(C)=C\C#CCl   ΔE = 8.5 kcal/mol  ([1,5] shift of a group)